Loss of chloromethane, calculated (gas phase, electronic energies; closed-shell steps only; ±0.5 kcal/mol)

(barrier; kcal/mol)
C=CSC(Cl)(CC)OC>>C=CSC(=O)CC.CCl  68
COC(Cl)Cl>>CCl.O=CCl  68
CN(C)C(Cl)Cl>>C/N=C/Cl.CCl  76
COC(=O)C(Cl)Cl>>CCl.O=C1OC1Cl  81
CSC(Cl)Cl>>CCl.S=CCl  82
C=C=C(C)N(C)CCl>>C=C=C(C)N=C.CCl  83
CC(C)C(Cl)Cl>>C/C=C/Cl.CCl  96